Computed reactions, easiest found (gas phase, electronic energies; products apart; closed-shell steps only; machine-learned potential)

{
 "reactant": "CO/C(C)=N/CN(C)C",
 "reactions_ev": [
  {
   "product": "CN(C)CNC1(C)CO1",
   "barrier": 3.25,
   "reaction_energy": 0.68,
   "error": 0.03
  },
  {
   "product": "C=O.C[C]NCN(C)C",
   "barrier": 3.79,
   "reaction_energy": 2.47,
   "error": 0.03,
   "type": "loss of formaldehyde"
  }
 ]
}

{
 "reactant": "CN1C(=S)N=N[C@]2(F)C[C@H]12",
 "reactions_ev": [
  {
   "product": "C[N+]1=CCC(F)=NN=C1[S-]",
   "barrier": 0.42,
   "reaction_energy": -0.01,
   "error": 0.03,
   "type": "ring opening"
  }
 ]
}

{
 "reactant": "C#CC/C(=N\\CCl)OC",
 "reactions_ev": [
  {
   "product": "C#C/C=C(\\N=C)OC.Cl",
   "barrier": 1.84,
   "reaction_energy": 1.01,
   "error": 0.03,
   "type": "loss of hydrogen chloride"
  },
  {
   "product": "C=NC1(OC)C/C1=C\\Cl",
   "barrier": 2.6,
   "reaction_energy": 0.79,
   "error": 0.03
  },
  {
   "product": "C=NC1(OC)C=C(Cl)C1",
   "barrier": 2.77,
   "reaction_energy": 0.21,
   "error": 0.03
  }
 ]
}

{
 "reactant": "CO/C(C[N+](=O)[O-])=N\\CCO",
 "reactions_ev": [
  {
   "product": "CO/C(CON=O)=N\\CCO",
   "barrier": 2.76,
   "reaction_energy": 0.07,
   "error": 0.03,
   "type": "[1,2] shift of a group"
  },
  {
   "product": "OCC/N=C1/CN(O)OCO1",
   "barrier": 2.9,
   "reaction_energy": -0.03,
   "error": 0.09
  },
  {
   "product": "COC(/C=[N+](/[O-])O)=N\\CCO",
   "barrier": 2.91,
   "reaction_energy": 0.24,
   "error": 0.03,
   "type": "[1,3] hydrogen shift"
  },
  {
   "product": "C.O=C(C[N+](=O)[O-])/N=C\\CO",
   "barrier": 3.12,
   "reaction_energy": 0.04,
   "error": 0.03,
   "type": "loss of methane"
  },
  {
   "product": "C=[N+]([O-])OC.O=C=NCCO",
   "barrier": 3.26,
   "reaction_energy": 0.55,
   "error": 0.03
  },
  {
   "product": "C=[N+]([O-])O/C(=N/CCO)OC",
   "barrier": 3.31,
   "reaction_energy": 0.79,
   "error": 0.03,
   "type": "[1,3] shift of a group"
  }
 ]
}